Calculated reactions, lowest barriers found (gas phase, no zero-point energy; products apart; machine-learned potential, ±2 kJ/mol)

Start: CC(C)=CP(C)NF
1. CC(C)=CNP(C)F; barrier 159 kJ/mol, energy change -308 kJ/mol
2. C.C=C(C)/C=P/NF; barrier 316 kJ/mol, energy change 104 kJ/mol  (loss of methane)